C#CCC=C=C with 6 partners: lowest computed barriers found (gas phase, no zero-point energy; relative to the pair in contact; products in contact; machine-learned potential)

| partner | products | barrier (kcal/mol) | reaction energy (kcal/mol) |
|---|---|---|---|
| methoxide | C#C/C=C/[C-]=C.CO | 3.9 ± 0.3 | -11.2 ± 0.3 |
| borohydride | B.C#CC/C=C\[CH2-] | 23.1 ± 0.6 | 13.2 ± 0.5 |
| methanethiolate | C#CC/C=C(/[CH2-])SC | 7.3 ± 0.6 | -3.2 ± 0.6 |
| nitrite | C#CC/C=C(\[CH2-])ON=O | 22.6 ± 0.6 | 11.0 ± 0.7 |
| cyanomethanide | C#C/C=C/[C-]=C.CC#N | 6.6 ± 0.6 | -11.3 ± 0.6 |
| bromide | C=CC(=C)Br.[C-]#C | 54.0 ± 0.6 | 44.6 ± 0.6 |